Hydrogen transfer between molecules, calculated (gas phase, no zero-point energy; relative to separate molecules; products in contact; closed-shell steps only)

reaction energy, barrier in kcal/mol
COCCC(=O)O.[CH2-][S+](C)C → COCCC(=O)[O-].C[S+](C)C: -23.3 ± 0.8, -11.2 ± 0.8
C/N=c1\[nH]onc1C.CC1=C(S)C1C → C/[NH+]=c1\[nH]onc1C.CC1=C([S-])C1C: 2.2 ± 1.0, 2.8 ± 1.0
COCCC(=O)O.[CH2-][S+](C)C → COC/C=C(\[O-])O.C[S+](C)C: 2.1 ± 0.8, 17.6 ± 0.8
C#CSC#CF.Nc1[nH]osoc1Cl → C#C[S+]=C=CF.Nc1[n-]osoc1Cl: 9.5 ± 2.3, 26.1 ± 1.1
C=C1NOCO1.N/C=C(\N)Br → CC1=[NH+]OCO1.[NH-]/C=C(\N)Br: 44.5 ± 2.2, 49.4 ± 2.1